Partners for CN=C=O: lowest computed barriers found (gas phase, electronic energies; relative to separate molecules; machine-learned potential, ±0.02 eV)

methylborane: CBO/C=N/C, barrier 0.23 eV, ΔE -1.74 eV
hydroxyborane: CN1[BH2-][OH+]C1=O, barrier 0.25 eV, ΔE 0.03 eV
dimethylamine: C/N=C(/O)N(C)C, barrier 1.38 eV, ΔE -0.25 eV
methyl vinyl ether: C=NC(=O)CCOC, barrier 1.72 eV, ΔE -0.29 eV